Isomers, calculated energies in kcal/mol (gas phase, electronic energies; best shapes found; ±0.7 kcal/mol)

CCOC(C)(N)NS < CCOC(C)(S)NN < CCOC(C)([S-])[NH2+]N
0.0, 18.2, 34.8

---

CC[C@@H]1OCN(C)[C@@]1(C)O < CC[C@@H]1OCN(C)C[C@@H]1O < CCC(OCNC)C(C)=O < C=C(O)C(CC)OCNC
0.0, 1.6, 4.8, 13.5

---

C[C@@H]1[C@H]2C[C@@H](Cl)OCN1C2 < C=CN(CO)C/C=C/CCl < C[C@@H]1[C@@H](/C=C/Cl)CN1CO
0.0, 5.4, 7.8

---

CC1CS/C1=C\O < C[C@@H]1C[C@H](O)C1=S < CC1C[SH+]/C1=C\[O-] < C[C@@H]1C[C@]1([S-])C=[OH+]
0.0, 1.4, 39.8, 44.0

---

C=C1OC(C)/C1=N/C(C)C < C=C=C(N=C(C)C)C(C)O < C#C/C(=N\C(C)C)C(C)O < CC=C=C(/N=C/C)C(C)O < CC=C=C(/N=C\C)C(C)O
0.0, 5.5, 5.9, 7.1, 10.1

---

CC1=C(CO)C[SiH](N)[SiH2]1 < C[C@@H]1[SiH2][Si@@H](N)C[C@]12CO2 < C/C(CO)=C(/C)[SiH2][SiH]=N
0.0, 10.0, 41.3